[3+2] cycloaddition, calculated barrier and reaction energy (gas phase, no zero-point energy; relative to separate molecules; closed-shell steps only)

barrier, reaction energy in kcal/mol
- C#[N+][O-].C=C/C=C\C → C=C[C@H]1ON=C[C@H]1C: 16.0 ± 0.6, -41.7 ± 0.6
- C=C/C=C/C(C)(C)C.C=[N+](C)[O-] → CN1CC(/C=C/C(C)(C)C)CO1: 17.2 ± 0.8, -27.0 ± 0.9
- C/C=C\C(C)=O.CN=[N+]=[N-] → CC(=O)[C@H]1[C@@H](C)N=NN1C: 18.2 ± 0.7, -26.9 ± 0.7
- C=C(C)c1ccc(F)cc1.O=[O+][O-] → C=C(C)C1=C[C@H]2OOO[C@@]2(F)C=C1: 12.4 ± 0.9, -31.2 ± 0.9
- C#[N+][O-].C=C/C=C\F → F/C=C\C1CC=NO1: 12.0 ± 0.6, -41.7 ± 0.6
- C=C(C)C#N.C=[N+]=[N-] → CC1(C#N)CCN=N1: 12.0 ± 0.6, -33.7 ± 0.6
- C#[N+][O-].C=C(C)C(=O)O → C=C(C)C1(O)OC=NO1: 26.9 ± 0.6, -22.1 ± 0.7
- C#CC(=C)C.C#[N+][O-] → C#CC1(C)C=NOC1: 15.8 ± 0.6, -40.2 ± 0.6
- C=CCC(=C)C.C=[O+][O-] → C=C(C)CC1CCOO1: -1.4 ± 0.4, -67.0 ± 0.4
- C=C/C=C/C(C)C.O=[O+][O-] → CC(C)/C=C/C1COOO1: 3.3 ± 0.4, -52.7 ± 0.4
- C=C/C=C/CF.C=[N+](C)[O-] → CN1CCC(/C=C/CF)O1: 12.2 ± 0.7, -27.9 ± 0.7
- C=C(C)c1ccco1.[N-]=[N+]=N → C=C(C)[C@]12N=NN[C@H]1C=CO2: 30.2 ± 0.8, -6.4 ± 0.8
- C=CC.C=[O+][O-] → CC1CCOO1: -1.6 ± 0.3, -67.4 ± 0.3
- C=C/C=C/c1ccco1.C=[O+][O-] → C=C[C@H]1OOC[C@@H]1c1ccco1: 2.0 ± 0.5, -57.1 ± 0.5
- C=C(C)COC.O=[O+][O-] → COCC1(C)COOO1: 3.1 ± 0.4, -58.7 ± 0.4
- C=C(C)[Si](C)(C)C.C=[N+](C)[O-] → CN1CCC(C)([Si](C)(C)C)O1: 10.6 ± 0.8, -29.3 ± 0.8
- C=C(C)C=O.O=[N+]([O-])O → C=C(C)C1OON(O)O1: 56.1 ± 0.6, 53.5 ± 0.6